Calculated reactions, lowest barriers found (gas phase, no zero-point energy; reactants and products apart; closed-shell steps only; machine-learned potential)

reactant: C[C@@]1([C@@H](N)CO)CC=CO1
product: C=C(C/C=C\O)C(N)CO
barrier: 60.0 ± 0.7 kcal/mol
reaction energy: 14.8 ± 0.7 kcal/mol

reactant: C[C@@]1([C@@H](N)CO)CC=CO1
product: C[C@@H](/C=C\C=O)[C@@H](N)CO
barrier: 64.4 ± 0.7 kcal/mol
reaction energy: 7.2 ± 0.7 kcal/mol

reactant: C[C@@]1([C@@H](N)CO)CC=CO1
product: C=C(CCC=O)C(N)CO
barrier: 69.2 ± 0.7 kcal/mol
reaction energy: 8.3 ± 0.7 kcal/mol

reactant: C[C@@]1([C@@H](N)CO)CC=CO1
product: C[C@@]12C[C@@H](CO1)OC[C@@H]2N
barrier: 69.5 ± 0.7 kcal/mol
reaction energy: -5.4 ± 0.7 kcal/mol

reactant: C[C@@]1([C@@H](N)CO)CC=CO1
product: C/C(=C\CC=O)C(N)CO
barrier: 72.2 ± 0.7 kcal/mol
reaction energy: 7.8 ± 0.7 kcal/mol

reactant: C[C@@]1([C@@H](N)CO)CC=CO1
product: C[C@]12C[C@H](C[C@@H]1N)[C@H](O)O2
barrier: 83.3 ± 0.8 kcal/mol
reaction energy: -17.9 ± 0.7 kcal/mol

reactant: CC(=O)CN(C)[N+](=O)[O-]
product: C=NCC(C)=O.O=NO
barrier: 53.3 ± 0.6 kcal/mol
reaction energy: 6.0 ± 0.6 kcal/mol

reactant: CC(=O)CN(C)[N+](=O)[O-]
product: C=NC.CC(=O)ON=O
barrier: 58.8 ± 0.7 kcal/mol
reaction energy: 3.0 ± 0.6 kcal/mol

reactant: CC(=O)CN(C)[N+](=O)[O-]
product: C/N=[N+](\[O-])OCC(C)=O
barrier: 71.8 ± 0.6 kcal/mol
reaction energy: 14.4 ± 0.6 kcal/mol

reactant: C=N[SiH](C)O/C=C/C
product: C[C@@H]1C=N[Si@H](C)OC1
barrier: 50.2 ± 0.6 kcal/mol
reaction energy: -20.3 ± 0.6 kcal/mol

reactant: C=N[SiH](C)O/C=C/C
product: C[C@@H]1C=N[Si@@H](C)OC1
barrier: 50.9 ± 0.6 kcal/mol
reaction energy: -20.5 ± 0.6 kcal/mol

reactant: C=N[SiH](C)O/C=C/C
product: CC1CN=[Si](C)OC1
barrier: 63.9 ± 0.6 kcal/mol
reaction energy: 0.9 ± 0.6 kcal/mol

reactant: C=N[SiH](C)O/C=C/C
product: C#N.C/C=C/O[SiH2]C
barrier: 67.1 ± 0.6 kcal/mol
reaction energy: 25.9 ± 0.6 kcal/mol

reactant: CN(CCl)[N+](=O)[O-]
product: C=NCCl.O=NO
barrier: 50.7 ± 0.5 kcal/mol
reaction energy: 3.4 ± 0.5 kcal/mol

reactant: CN(CCl)[N+](=O)[O-]
product: C/N=C\Cl.O=NO
barrier: 51.5 ± 0.6 kcal/mol
reaction energy: -0.4 ± 0.5 kcal/mol

reactant: CN(CCl)[N+](=O)[O-]
product: C=NC.O=NOCl
barrier: 61.7 ± 0.5 kcal/mol
reaction energy: 48.4 ± 0.5 kcal/mol

reactant: CN(CCl)[N+](=O)[O-]
product: CO/[N+]([O-])=N/CCl
barrier: 71.3 ± 0.5 kcal/mol
reaction energy: 15.8 ± 0.5 kcal/mol

reactant: CN(CCl)[N+](=O)[O-]
product: C/N=[N+](\[O-])OCCl
barrier: 73.7 ± 0.5 kcal/mol
reaction energy: 13.4 ± 0.5 kcal/mol

reactant: C=C(C)[C@@H]([SiH3])[C@H](N)NC
product: CC(C)=C[SiH3].CNC=N
barrier: 51.6 ± 0.7 kcal/mol
reaction energy: 8.1 ± 0.6 kcal/mol

reactant: C=C(C)[C@@H]([SiH3])[C@H](N)NC
product: C=C(C)C([SiH3])/C=N/C.N
barrier: 59.5 ± 0.6 kcal/mol
reaction energy: 10.1 ± 0.6 kcal/mol

reactant: C=C(C)[C@@H]([SiH3])[C@H](N)NC
product: CN1[C@@H](N)[C@H]([SiH3])C1(C)C
barrier: 92.9 ± 0.7 kcal/mol
reaction energy: 1.3 ± 0.6 kcal/mol

reactant: C1CC2(ONS2)S1
product: N=S.O=C1CCS1
barrier: 26.4 ± 2.1 kcal/mol
reaction energy: -27.7 ± 2.1 kcal/mol

reactant: C1CC2(ONS2)S1
product: SCCC1=S=NO1
barrier: 40.1 ± 0.5 kcal/mol
reaction energy: 4.3 ± 0.5 kcal/mol

reactant: C#CC(=C=O)N(S)CF
product: C#C/C(C=O)=[N+](/[S-])CF
barrier: 24.7 ± 0.6 kcal/mol
reaction energy: -1.4 ± 0.6 kcal/mol

reactant: C#CC(=C=O)N(S)CF
product: C=C=C(C#[O+])N([S-])CF
barrier: 29.2 ± 0.7 kcal/mol
reaction energy: 25.6 ± 2.1 kcal/mol

reactant: C#CC(=C=O)N(S)CF
product: C#C/C(=N/CF)C(=O)S
barrier: 42.7 ± 2.1 kcal/mol
reaction energy: -23.2 ± 0.6 kcal/mol

reactant: C#CC(=C=O)N(S)CF
product: O=C1C(=N\CF)/C1=C\S
barrier: 51.4 ± 0.6 kcal/mol
reaction energy: -1.4 ± 0.6 kcal/mol

reactant: C#CC(=C=O)N(S)CF
product: C=C=C=C=O.F/C=N/S
barrier: 54.6 ± 0.7 kcal/mol
reaction energy: 12.3 ± 0.6 kcal/mol

reactant: C#CCNNC.C=CC(O)=C=O
product: CNNCC1=CCC=C(O)C1=O
barrier: 26.8 ± 0.8 kcal/mol
reaction energy: -86.9 ± 0.8 kcal/mol

reactant: C#CCNNC.C=CC(O)=C=O
product: C#CC(NNC)C(=O)/C(O)=C\C
barrier: 53.3 ± 0.8 kcal/mol
reaction energy: -35.7 ± 0.8 kcal/mol

reactant: C[C@@H](NO)[C@@H](N)CBr
product: Br.C[C@H]1NOC[C@@H]1N
barrier: 52.7 ± 0.6 kcal/mol
reaction energy: 12.2 ± 0.6 kcal/mol

reactant: C[C@@H](NO)[C@@H](N)CBr
product: C[C@@H]([NH2+][O-])[C@@H](N)CBr
barrier: 53.7 ± 0.6 kcal/mol
reaction energy: 15.8 ± 0.6 kcal/mol

reactant: C[C@@H](NO)[C@@H](N)CBr
product: CC(=N)C(N)CBr.O
barrier: 62.2 ± 0.6 kcal/mol
reaction energy: -28.2 ± 0.6 kcal/mol

reactant: C[C@@H](NO)[C@@H](N)CBr
product: CC=N.N[C]CBr.O
barrier: 64.9 ± 0.6 kcal/mol
reaction energy: 22.5 ± 0.6 kcal/mol

reactant: CN(CN)C(S)=C=S
product: C[NH+](CN)C([S-])=C=S
barrier: 27.0 ± 0.6 kcal/mol
reaction energy: 11.4 ± 0.6 kcal/mol

reactant: CN(CN)C(S)=C=S
product: CN(CN)C(=S)C=S
barrier: 31.9 ± 2.1 kcal/mol
reaction energy: -21.9 ± 0.6 kcal/mol

reactant: C#C[C@@]12CC(=C)[C@@H]1C[C@H](Br)O2
product: BrC1CC=C2CC=C=C(C2)O1
barrier: 54.5 ± 0.8 kcal/mol
reaction energy: 14.3 ± 0.8 kcal/mol

reactant: C#C[C@@]12CC(=C)[C@@H]1C[C@H](Br)O2
product: C=C1CC=C=C2O[C@@H](Br)C[C@@H]12
barrier: 54.5 ± 0.8 kcal/mol
reaction energy: 1.2 ± 0.8 kcal/mol

reactant: C[C@@]1(Cl)CC(=S)[C@H]2C=C21
product: CC1=C2C=C2C(=S)C1.Cl
barrier: 56.5 ± 0.7 kcal/mol
reaction energy: 40.9 ± 0.7 kcal/mol